Easiest reactions found, calculated (gas phase, electronic energies; reactants and products apart; closed-shell steps only; machine-learned potential)

reaction, barrier, reaction energy (kJ/mol)
C#CCCC(=O)C1CO1>>C#CCCC(=O)CC=O  242 ± 8  -91 ± 2
C#CCCC(=O)C1CO1>>C#CC/C=C(/O)C1CO1  299 ± 2  57 ± 2
C#CCCC(=O)C1CO1>>O[C@]1([C@@H]2CO2)C=C=CC1  357 ± 2  193 ± 8
CSC/C=C/P(C)(C)=O>>C=CCP(C)(C)=O.C=S  191 ± 3  115 ± 3
CSC/C=C/P(C)(C)=O>>C=P(C)(O)/C=C/CSC  251 ± 3  154 ± 3
CSC/C=C/P(C)(C)=O>>CSCC=C=P(C)(C)O  252 ± 3  189 ± 3
CSC/C=C/P(C)(C)=O>>CS/C=C/C=P(C)(C)O  257 ± 3  125 ± 3
CSC/C=C/P(C)(C)=O>>C=[S+]CCC=P(C)(C)[O-]  266 ± 9  257 ± 9
CSC/C=C/P(C)(C)=O>>CSCCC1CP1(C)=O  349 ± 9  84 ± 3
CN(O)[C@]1(Br)P(C)[C@@]1(N)F>>C/N=C(\Br)C(N)(F)P(C)O  177 ± 9  -252 ± 3
CN(O)[C@]1(Br)P(C)[C@@]1(N)F>>CPC(Br)(C(=N)F)N(C)O  208 ± 9  -41 ± 3
CN(O)[C@]1(Br)P(C)[C@@]1(N)F>>C=N[C@]1(Br)P(C)[C@@]1(N)F.O  278 ± 3  -79 ± 3
C=CC(=O)COc1ccccc1>>O=C1COC2=C[C@H]3C=C[C@@H]2C[C@@H]13  243 ± 2  164 ± 2
C=CC(=O)COc1ccccc1>>C1=C[C@H]2OC3=CC[C@H]2C(=C1)OC3  348 ± 3  278 ± 3
CCC1=CC(C)(C)S1>>CCC(=S)C=C(C)C  121 ± 2  -7 ± 2
CCC1=CC(C)(C)S1>>CC=C=CC(C)(C)S  303 ± 9  65 ± 2
CCC1=CC(C)(C)S1>>C#CCC.CC(C)=S  330 ± 2  155 ± 2
C=[N+](C)[O-].CC(=O)CN>>CN1COC(C)(CN)O1  40 ± 3  -72 ± 3
C=[N+](C)[O-].CC(=O)CN>>C=[N+]([O-])CC(C)(O)CN  111 ± 3  -70 ± 3
C=[N+](C)[O-].CC(=O)CN>>C=NC.CC1(CN)OO1  202 ± 3  149 ± 3
C=[N+](C)[O-].CC(=O)CN>>C=NOC(C)(CN)OC  260 ± 3  -30 ± 3
COP(=O)(OC)O/C=C/CN(C)C>>C=O.CO[PH](=O)O/C=C/CN(C)C  419 ± 4  178 ± 4
C=C1CC(=S)O1.C=CCBr>>C=C1CC(S)(C/C=C\Br)O1  122 ± 3  -61 ± 3
C=C1CC(=S)O1.C=CCBr>>C=C1C=C(SC(C)CBr)O1  142 ± 3  -25 ± 3
C=C1CC(=S)O1.C=CCBr>>S=C1CC(CC/C=C\Br)O1  161 ± 3  -112 ± 3
C=C1CC(=S)O1.C=CCBr>>S=C1C=C(CCCCBr)O1  163 ± 3  -64 ± 3
C=C1CC(=S)O1.C=CCBr>>S=C1CC(CC/C=C/Br)O1  170 ± 3  -106 ± 3
C=C1CC(=S)O1.C=CCBr>>O=C1CCC(CBr)C(=S)C1  171 ± 3  -230 ± 3